[1,3] hydrogen shift: 10 computed examples (electronic energies, gas phase; closed-shell steps only; from a machine-learned potential, ±2 kJ/mol)

(reaction energy; kJ/mol)
- N=CC=C=O → NC=C=C=O: +29
- NC/N=C/CCO → NCN/C=C/CO: +16
- C=C(S)O/C(C)=N\CC → C=C(S)OC(=C)NCC: +33
- NC(=C=C(O)F)C=O → N/C(C=O)=C/C(=O)F: -177
- C[C@@](O)(Cl)[C@H]1N=CCC1=S → C[C@@](O)(Cl)[C@H]1N=CC=C1S: +4
- CCNC(=S)CCN → CC/N=C(/S)CCN: +69
- CC1N=C(S)CC=C1CCl → CC1NC(=S)CC=C1CCl: -39
- C=C(F)POC(N)F → C/C(F)=P/OC(N)F: -18
- N=C1CNC1 → NC1=CNC1: +27
- N=C1COON1 → NC1=NOOC1: -43